Computed reactions, easiest found (gas phase, no zero-point energy; products apart; closed-shell steps only)

Reactant: CCC1(OC)NOCCO1
Product: CCC1=NOCCO1.CO
Reaction energy: 0.29 ± 0.03 eV
Barrier: 2.04 ± 0.03 eV

Reactant: CCC1(OC)NOCCO1
Product: CC/C(=N/OCCO)OC
Reaction energy: 0.10 ± 0.03 eV
Barrier: 2.37 ± 0.03 eV

Reactant: CCC1(OC)NOCCO1
Product: CC/C(=N\OCCO)OC
Reaction energy: -0.15 ± 0.03 eV
Barrier: 2.51 ± 0.03 eV

Reactant: CCC1(OC)NOCCO1
Product: C/C=C(/NOCCO)OC
Reaction energy: 0.85 ± 0.03 eV
Barrier: 2.58 ± 0.03 eV

Reactant: CCC1(OC)NOCCO1
Product: CCC1(OC)OCC[NH+]1[O-]
Reaction energy: 0.55 ± 0.03 eV
Barrier: 2.68 ± 0.09 eV

Reactant: CCC1(OC)NOCCO1
Product: C=CONC(O)(CC)OC
Reaction energy: 0.20 ± 0.03 eV
Barrier: 3.68 ± 0.03 eV